Cc1ccc(CCl)cc1 with 9 partners: lowest computed barriers found (electronic energies, gas phase; reactants and products apart; ±0.8 kcal/mol)

| partner | products | barrier (kcal/mol) | reaction energy (kcal/mol) |
|---|---|---|---|
| formaldehyde oxide | CC1=CC=C(CCl)[C@@H]2OOC[C@H]12 | 4 | -35 |
| phosphaethene | C[C@]12C=C[C@](CCl)(C=C1)CP2 | 18 | -7 |
| 1,3-butadiene | CC1=C[C@@H]2CC=CC[C@]2(CCl)C=C1 | 36 | -10 |
| dimethylborane | CB(C)Cl.Cc1ccc(C)cc1 | 37 | -40 |
| methyl vinyl ether | CO[C@@H]1C[C@@H]2C=C(CCl)[C@H]1C=C2C | 38 | 0 |
| vinyl alcohol | C[C@]12C=C[C@](CCl)(C=C1)C[C@@H]2O | 38 | 2 |
| hydroxyborane | CC1(BO)C=CC(CCl)=CC1 | 40 | 1 |
| phosphoric acid | CC1=CCC(CCl)(OP(=O)(O)O)C=C1 | 42 | 18 |
| hydrogen cyanide | C[C@]12C=C[C@](CCl)(C=C1)N=C2 | 43 | 21 |